Easiest reactions found, calculated (gas phase, electronic energies; relative to separate molecules; products apart, ions in contact; closed-shell steps only; machine-learned potential)

Reactant: CC(=O)C(C)(C)N
Product: CC1(C)NC1(C)O
Barrier: 63.9 ± 0.5 kcal/mol
Reaction energy: +20.2 ± 0.5 kcal/mol

Reactant: CC(=O)C(C)(C)N
Product: C=C(C)C(C)=O.N
Barrier: 66.8 ± 0.5 kcal/mol
Reaction energy: +14.8 ± 0.5 kcal/mol

Reactant: CC(=O)C(C)(C)N
Product: C=C(O)C(C)(C)N
Barrier: 68.3 ± 0.5 kcal/mol
Reaction energy: +9.3 ± 0.5 kcal/mol

Reactant: CC(=O)C(C)(C)N
Product: C=C=O.CC(C)N
Barrier: 85.5 ± 0.5 kcal/mol
Reaction energy: +29.5 ± 0.5 kcal/mol

---

Reactant: C/C=C\SNC.C1CCPCC1
Product: CNSC[C@@H](C)[C@H]1CCCCP1
Barrier: 89.8 ± 0.9 kcal/mol
Reaction energy: -19.2 ± 0.8 kcal/mol

---

Reactant: Br.CC(=N)c1ccc(C#N)cc1
Product: CC(=[NH2+])c1ccc(C#N)cc1.[Br-]
Barrier: -6.4 ± 0.8 kcal/mol
Reaction energy: -8.4 ± 0.8 kcal/mol

Reactant: Br.CC(=N)c1ccc(C#N)cc1
Product: CC(=N)C1=CC=C(C#N)CC1Br
Barrier: 44.4 ± 0.9 kcal/mol
Reaction energy: +9.0 ± 0.9 kcal/mol

Reactant: Br.CC(=N)c1ccc(C#N)cc1
Product: CC(=N)[C@@H]1C=CC(C#N)=C[C@H]1Br
Barrier: 49.7 ± 0.9 kcal/mol
Reaction energy: +15.8 ± 0.9 kcal/mol

Reactant: Br.CC(=N)c1ccc(C#N)cc1
Product: C.N#Cc1ccc(C(=N)Br)cc1
Barrier: 67.0 ± 0.8 kcal/mol
Reaction energy: +0.8 ± 0.8 kcal/mol

---

Reactant: O=C1CC1(O)C(O)=S
Product: C=C(O)C(=O)C(O)=S
Barrier: 13.5 ± 0.6 kcal/mol
Reaction energy: -25.1 ± 0.6 kcal/mol

Reactant: O=C1CC1(O)C(O)=S
Product: O=C=C/C(O)=C(/O)S
Barrier: 23.5 ± 0.6 kcal/mol
Reaction energy: -11.4 ± 0.6 kcal/mol

Reactant: O=C1CC1(O)C(O)=S
Product: O=C(S)C1(O)CC1=O
Barrier: 30.8 ± 0.6 kcal/mol
Reaction energy: -1.2 ± 0.6 kcal/mol

---

Reactant: NC1CCN=C(N=S)C1
Product: NC1C=C(N=[SH+])[N-]CC1
Barrier: 50.0 ± 2.1 kcal/mol
Reaction energy: +24.8 ± 2.1 kcal/mol

Reactant: NC1CCN=C(N=S)C1
Product: NC1CC=N/C(=N/S)C1
Barrier: 51.8 ± 2.1 kcal/mol
Reaction energy: -19.0 ± 2.1 kcal/mol

Reactant: NC1CCN=C(N=S)C1
Product: N.S=NC1=NCCC=C1
Barrier: 58.0 ± 2.1 kcal/mol
Reaction energy: +15.6 ± 2.1 kcal/mol

Reactant: NC1CCN=C(N=S)C1
Product: C/C(N=S)=N\CCC=N
Barrier: 104.4 ± 2.1 kcal/mol
Reaction energy: +17.2 ± 2.1 kcal/mol

Reactant: NC1CCN=C(N=S)C1
Product: CC/N=C(\CC=N)N=S
Barrier: 107.3 ± 2.1 kcal/mol
Reaction energy: +18.9 ± 2.1 kcal/mol

---

Reactant: N=CCc1cccs1
Product: N/C=C/c1cccs1
Barrier: 62.5 ± 0.6 kcal/mol
Reaction energy: -2.2 ± 0.6 kcal/mol

Reactant: N=CCc1cccs1
Product: C#N.C=C1C=CCS1
Barrier: 77.9 ± 2.1 kcal/mol
Reaction energy: +24.3 ± 0.6 kcal/mol

Reactant: N=CCc1cccs1
Product: N=C/C=C1/C=CCS1
Barrier: 94.0 ± 0.6 kcal/mol
Reaction energy: +9.5 ± 0.6 kcal/mol

Reactant: N=CCc1cccs1
Product: C#N.Cc1cccs1
Barrier: 98.0 ± 0.7 kcal/mol
Reaction energy: +7.8 ± 0.6 kcal/mol

---

Reactant: N=C(N)C[SiH3]
Product: C=C(N)N[SiH3]
Barrier: 22.8 ± 0.3 kcal/mol
Reaction energy: -3.3 ± 0.3 kcal/mol

Reactant: N=C(N)C[SiH3]
Product: C=C([NH-])[NH2+][SiH3]
Barrier: 44.7 ± 0.4 kcal/mol
Reaction energy: +42.7 ± 0.4 kcal/mol

Reactant: N=C(N)C[SiH3]
Product: NC(N)=C[SiH3]
Barrier: 56.5 ± 0.4 kcal/mol
Reaction energy: +4.6 ± 0.4 kcal/mol

Reactant: N=C(N)C[SiH3]
Product: NC(=[NH2+])C[SiH2-]
Barrier: 56.6 ± 0.4 kcal/mol
Reaction energy: +33.7 ± 0.4 kcal/mol

Reactant: N=C(N)C[SiH3]
Product: N.N#CC[SiH3]
Barrier: 66.7 ± 0.4 kcal/mol
Reaction energy: +8.6 ± 0.4 kcal/mol

Reactant: N=C(N)C[SiH3]
Product: NC1C[SiH2]N1
Barrier: 69.3 ± 0.4 kcal/mol
Reaction energy: -1.3 ± 0.3 kcal/mol

Reactant: N=C(N)C[SiH3]
Product: C[SiH3].N=C=N
Barrier: 94.9 ± 0.4 kcal/mol
Reaction energy: +20.6 ± 0.4 kcal/mol

Reactant: N=C(N)C[SiH3]
Product: C[SiH3].N#CN
Barrier: 102.1 ± 0.4 kcal/mol
Reaction energy: +17.1 ± 0.4 kcal/mol

---

Reactant: CCCCC(CC)NC
Product: CC/C=N/C.CCCC
Barrier: 101.6 ± 0.6 kcal/mol
Reaction energy: +13.8 ± 0.6 kcal/mol

Reactant: CCCCC(CC)NC
Product: CC.CCCC/C=N/C
Barrier: 103.4 ± 0.6 kcal/mol
Reaction energy: +13.6 ± 0.6 kcal/mol